[R]C=C with hydrogen sulfide (addition): computed barriers for 8 substituents R (gas phase, electronic energies; relative to separate molecules; closed-shell steps only; lowest routes found; from a machine-learned potential, ±0.4 kcal/mol)

R = difluoromethyl: C=CC(F)F.S → FC(F)CCS

barrier relative to R = H, reaction energy (kcal/mol)
H: 0.0, -23.1
carboxy: +1.0, -21.5
acetyl: +1.4, -21.2
difluoromethyl: +2.1, -22.5
2-hydroxyethyl: +2.3, -19.7
4-(trifluoromethyl)phenyl: +3.6, -19.6
ethynyl: +5.5, -19.9
amino: +10.7, -16.5
(R = H: 48.0 kcal/mol)